Calculated reactions (electronic energies, gas phase; relative to separate molecules; closed-shell steps only)

From CCC(=N)/C(N)=C\O
→ CC/C(N)=C(\N)C=O: barrier 3 ± 1 kcal/mol
→ CCC(=N)C(=N)CO: barrier 73 ± 1 kcal/mol

From C1COC2(CN1)NO2
→ C=NCCOC(N)=O: barrier 33 ± 2 kcal/mol
→ O=C1NCNCCO1: barrier 37 ± 2 kcal/mol
→ O=C1CNCCON1: barrier 51 ± 2 kcal/mol

From CC[C@@]1(C)CC(=O)C[C@H]1C
→ C=C(O)CC(C)/C(C)=C/C: barrier 71 ± 1 kcal/mol
→ C=C(O)CC(C)C(=C)CC: barrier 72 ± 1 kcal/mol
→ C=CC(C)(CC)CC(=C)O: barrier 72 ± 1 kcal/mol
→ C=C(C)C(C)(CC)CC=O: barrier 85 ± 1 kcal/mol
→ CCC(C)(C=C=O)C(C)C: barrier 89 ± 1 kcal/mol
→ CC.CC1=CC(=O)CC1C: barrier 96 ± 1 kcal/mol
→ C/C=C(\C)C(C)CC(C)=O: barrier 100 ± 2 kcal/mol
→ CCCC(=O)/C=C(/C)CC: barrier 108 ± 1 kcal/mol

From C=CC1CN1O.OC1OCCO1
→ C[C@@H](OC1OCCO1)[C@@H]1CN1O: barrier 52 ± 1 kcal/mol

From CON1CSCCC1(N)Cl
→ CON1CSCCC1=N.Cl: barrier 29 ± 1 kcal/mol
→ CONCSCCC(=N)Cl: barrier 65 ± 1 kcal/mol
→ CON1CSCC=C1N.Cl: barrier 82 ± 1 kcal/mol

From ClC#CC/C=C1\CP1
→ Cl/C=C1\CC1C1=PC1: barrier 37 ± 1 kcal/mol
→ Cl/C=C1\CC1C1=CP1: barrier 53 ± 1 kcal/mol
→ CC(=P)/C=C/C#CCl: barrier 54 ± 2 kcal/mol
→ PCC#CCC#CCl: barrier 67 ± 2 kcal/mol

From COC1CN(C)C1(C)C
→ C=NC.COC=C(C)C: barrier 63 ± 2 kcal/mol
→ C=C(C)C(CNC)OC: barrier 66 ± 1 kcal/mol
→ C=COC.CN=C(C)C: barrier 67 ± 2 kcal/mol
→ CO[C-]1C[NH+](C)C1(C)C: barrier 78 ± 1 kcal/mol
→ C.C=C1C(OC)CN1C: barrier 116 ± 1 kcal/mol

From BC(=C)/C=C(/ON)C(C)=S
→ BC(=C)C(N)C(=O)C(C)=S: barrier 31 ± 2 kcal/mol

From C=C1OCC(C#CC)O1
→ CC1=C=CCOC(=O)C1: barrier 37 ± 1 kcal/mol
→ C=C=C=CCOC(=C)O: barrier 74 ± 1 kcal/mol

From C/C(N)=C(/SN)C(C)C
→ CC(=N)C(=S)C(C)C.N: barrier 28 ± 1 kcal/mol
→ C.CC(C)C(=C=N)SN: barrier 106 ± 1 kcal/mol

From N=C(S)NCN.[O-]c1nnc[nH+]n1
→ N=C([S-])NCN.O=c1n[nH+]cn[nH]1: barrier 9 ± 2 kcal/mol
→ NCNC(=S)NC1NN=C([O-])N=[NH+]1: barrier 22 ± 2 kcal/mol
→ NC/N=C(/S)NC1NN=C([O-])N=[NH+]1: barrier 47 ± 2 kcal/mol

From C=C1O[SiH2]1.O=C1ON=C1Cl
→ C=C1O[SiH2]ON=C(Cl)C1=O: barrier 6 ± 1 kcal/mol